Calculated relative energies of isomers, kcal/mol (electronic energies, gas phase; best shapes found; ±0.5 kcal/mol)

| isomer | energy |
|---|---|
| FC1NCSC1=S | 0 |
| FC1=C(S)SCN1 | 13 |
| FC(C=S)NC=S | 13 |
| F/C=N\CSC=S | 16 |
| C=NC(F)C(=S)S | 19 |
| C=[NH+]C(F)C(=S)[S-] | 35 |
| FC(=C=S)NCS | 39 |